Calculated start, saddle point and product (gas phase, electronic energies; from a machine-learned potential, ±0.7 kcal/mol)

N[C@H]1[C@@H]2CN1C[C@]2(O)CS → C=NCC(O)(/C=C/N)CS

Reactant (Å):
N 0.13 2.25 -0.33
C 0.59 1.37 0.69
C -0.24 0.18 1.24
C 1.16 -0.32 1.67
N 1.67 0.33 0.40
C 0.97 -0.51 -0.60
C -0.45 -0.71 0.01
O -0.65 -2.04 0.47
C -1.64 -0.30 -0.85
S -1.84 -1.36 -2.31
H 0.76 3.04 -0.41
H 0.09 1.81 -1.24
H 0.94 1.98 1.52
H -1.08 0.30 1.91
H 1.31 -1.40 1.72
H 1.56 0.18 2.54
H 1.48 -1.46 -0.71
H 0.97 -0.00 -1.57
H -0.88 -2.57 -0.31
H -2.55 -0.46 -0.28
H -1.60 0.74 -1.15
H -0.72 -1.00 -2.94

Transition state (Å), 40.2 kcal/mol above it:
N -1.24 2.38 1.16
C -0.19 1.59 0.83
C -0.21 0.18 0.92
C 1.38 -0.18 1.49
N 2.10 -0.06 0.34
C 1.40 -0.84 -0.64
C -0.13 -0.73 -0.32
O -0.69 -1.96 0.10
C -0.94 -0.16 -1.48
S -1.08 -1.30 -2.89
H -1.09 3.33 1.43
H -2.10 1.96 1.45
H 0.72 2.09 0.51
H -1.05 -0.18 1.54
H 1.15 -1.18 1.88
H 1.69 0.49 2.30
H 1.65 -1.91 -0.59
H 1.65 -0.49 -1.65
H -0.77 -2.51 -0.69
H -1.97 0.02 -1.17
H -0.51 0.79 -1.82
H 0.21 -1.27 -3.25

Product (Å), at -3.4 kcal/mol:
N -1.16 3.02 1.19
C -0.50 1.90 0.69
C -1.07 0.71 0.45
C 2.36 -1.02 1.31
N 1.82 -0.02 0.75
C 1.09 -0.29 -0.47
C -0.42 -0.45 -0.23
O -0.65 -1.59 0.60
C -1.14 -0.65 -1.58
S -0.80 -2.22 -2.42
H -0.58 3.61 1.77
H -2.04 2.82 1.64
H 0.54 2.07 0.46
H -2.11 0.55 0.73
H 2.32 -2.03 0.89
H 2.90 -0.88 2.24
H 1.44 -1.21 -0.95
H 1.25 0.54 -1.16
H -0.54 -2.37 0.04
H -2.21 -0.67 -1.39
H -0.93 0.18 -2.24
H 0.43 -1.93 -2.86

Bond lengths, start to saddle to product (Å; atoms in order): C2–N5 1.53, 2.86, 3.01; C3–C4 1.54, 1.73, 3.94